Computed reactions, easiest found (gas phase, electronic energies; reactants and products apart; closed-shell steps only)

reactant: CSC1=C(Cl)C1C
product: C/C=C(/Cl)[C]SC
barrier: 20.9 ± 0.5 kcal/mol
reaction energy: 7.5 ± 0.5 kcal/mol

reactant: CSC1=C(Cl)C1C
product: C/C=C(\[C]Cl)SC
barrier: 32.5 ± 0.5 kcal/mol
reaction energy: 25.1 ± 2.1 kcal/mol

* * *

reactant: N=C1C/C1=N/C1(F)CN1
product: C=[NH+][C-](F)/N=C1/CC1=N
barrier: 41.3 ± 0.7 kcal/mol
reaction energy: 9.7 ± 2.1 kcal/mol

reactant: N=C1C/C1=N/C1(F)CN1
product: F.N=C1C/C1=N/C1=NC1
barrier: 47.6 ± 0.7 kcal/mol
reaction energy: 24.6 ± 0.6 kcal/mol

reactant: N=C1C/C1=N/C1(F)CN1
product: N=C1C=C1/N=C(\F)CN
barrier: 67.6 ± 0.6 kcal/mol
reaction energy: -17.3 ± 0.7 kcal/mol

* * *

reactant: C#CNC(=C=NC(=C)Br)CF
product: C=C(Br)/N=C1/C=[C-][NH+]=C1CF
barrier: 30.1 ± 0.8 kcal/mol
reaction energy: 2.2 ± 0.8 kcal/mol

reactant: C#CNC(=C=NC(=C)Br)CF
product: C=C(Br)N(C#CCF)C=C=N
barrier: 45.1 ± 0.8 kcal/mol
reaction energy: 3.9 ± 0.8 kcal/mol

* * *

reactant: C#C[C@]1(C)N[C@@H]([SiH3])[C@@H]1C=C
product: CC1=C=CC/C=C/C([SiH3])N1
barrier: 33.1 ± 0.7 kcal/mol
reaction energy: -0.5 ± 0.7 kcal/mol

reactant: C#C[C@]1(C)N[C@@H]([SiH3])[C@@H]1C=C
product: C=C=CC([SiH3])NC(C)=C=C
barrier: 56.3 ± 0.7 kcal/mol
reaction energy: 7.7 ± 0.7 kcal/mol

reactant: C#C[C@]1(C)N[C@@H]([SiH3])[C@@H]1C=C
product: C#CC(C)(/C=C/C)NC=[SiH2]
barrier: 59.3 ± 0.7 kcal/mol
reaction energy: 13.9 ± 0.7 kcal/mol

reactant: C#C[C@]1(C)N[C@@H]([SiH3])[C@@H]1C=C
product: C#C[C@]1(C)N[SiH2]C[C@@H]1C=C
barrier: 63.7 ± 0.7 kcal/mol
reaction energy: -45.9 ± 0.7 kcal/mol

reactant: C#C[C@]1(C)N[C@@H]([SiH3])[C@@H]1C=C
product: C#C.C=C[C@@H]1C(C)=N[C@H]1[SiH3]
barrier: 68.3 ± 0.8 kcal/mol
reaction energy: 19.2 ± 0.7 kcal/mol

* * *

reactant: C=CCOC(C=C)N(O)CO
product: C=C/C=[N+](/[O-])CO.C=CCO
barrier: 31.2 ± 0.8 kcal/mol
reaction energy: 9.0 ± 0.8 kcal/mol

reactant: C=CCOC(C=C)N(O)CO
product: C=CCO[C@H]1[C@H](C)OCN1O
barrier: 58.5 ± 0.8 kcal/mol
reaction energy: -14.9 ± 0.8 kcal/mol

reactant: C=CCOC(C=C)N(O)CO
product: C=CC1OCCCON1CO
barrier: 60.3 ± 0.8 kcal/mol
reaction energy: -13.0 ± 0.8 kcal/mol

reactant: C=CCOC(C=C)N(O)CO
product: C=CCOC1CCOCN1O
barrier: 71.5 ± 0.8 kcal/mol
reaction energy: -14.9 ± 0.8 kcal/mol

* * *

reactant: C/C(=C/C(C)Br)CO
product: Br.C/C=C/C(C)=C\O
barrier: 37.6 ± 0.6 kcal/mol
reaction energy: 13.0 ± 0.6 kcal/mol

reactant: C/C(=C/C(C)Br)CO
product: Br.C=C(/C=C/C)CO
barrier: 44.1 ± 0.6 kcal/mol
reaction energy: 18.4 ± 0.6 kcal/mol

reactant: C/C(=C/C(C)Br)CO
product: C/C(=C/CCBr)CO
barrier: 66.5 ± 0.6 kcal/mol
reaction energy: 0.5 ± 0.6 kcal/mol

reactant: C/C(=C/C(C)Br)CO
product: C[C@H](Br)C[C@@]1(C)CO1
barrier: 66.9 ± 0.6 kcal/mol
reaction energy: 7.6 ± 0.6 kcal/mol

reactant: C/C(=C/C(C)Br)CO
product: C=C(C)/C=C(/C)Br.O
barrier: 69.0 ± 0.6 kcal/mol
reaction energy: 9.9 ± 0.6 kcal/mol

reactant: C/C(=C/C(C)Br)CO
product: C[C@H](Br)C[C@]1(C)CO1
barrier: 70.2 ± 0.6 kcal/mol
reaction energy: 8.4 ± 0.6 kcal/mol

* * *

reactant: O=C(F)C12CN(C1)[SiH2]S2
product: O=C(F)C12C[N+]1([SiH2][S-])C2
barrier: 52.9 ± 0.7 kcal/mol
reaction energy: 30.3 ± 0.6 kcal/mol

reactant: O=C(F)C12CN(C1)[SiH2]S2
product: O=C1CN2CC1(F)S[SiH2]2
barrier: 87.5 ± 0.6 kcal/mol
reaction energy: -9.6 ± 0.6 kcal/mol

* * *

reactant: CCCSC=S.NOCOC=O
product: CCCSC(OC=O)SCON
barrier: 40.2 ± 0.8 kcal/mol
reaction energy: -6.4 ± 0.8 kcal/mol

reactant: CCCSC=S.NOCOC=O
product: CCCSC(S)C(=O)OCON
barrier: 71.8 ± 2.2 kcal/mol
reaction energy: -15.5 ± 0.9 kcal/mol